Computed reactions, easiest found (gas phase, electronic energies; products apart; closed-shell steps only)

{
  "reactant": "CCN(O)C#CN",
  "reactions_kj_mol": [
    {
      "product": "CCN=C=C(N)O",
      "barrier": 157,
      "reaction_energy": -186,
      "error": 2,
      "type": "[1,3] shift of a group"
    },
    {
      "product": "C=C.NC=C=NO",
      "barrier": 194,
      "reaction_energy": 32,
      "error": 2,
      "type": "loss of ethylene"
    },
    {
      "product": "NC1[C]N(O)CC1",
      "barrier": 195,
      "reaction_energy": -52,
      "error": 2
    },
    {
      "product": "CCN(O)[C]C=N",
      "barrier": 291,
      "reaction_energy": -16,
      "error": 2,
      "type": "[1,2] hydrogen shift"
    },
    {
      "product": "CN(C#CN)CO",
      "barrier": 330,
      "reaction_energy": -129,
      "error": 9
    }
  ]
}

{
  "reactant": "CN(C)NC(=O)NCC(=O)O",
  "reactions_kj_mol": [
    {
      "product": "CN(C)/N=C(\\[O-])[NH2+]CC(=O)O",
      "barrier": 201,
      "reaction_energy": 128,
      "error": 3,
      "type": "[1,3] hydrogen shift"
    },
    {
      "product": "CN(C)[NH2+]/C([O-])=N/CC(=O)O",
      "barrier": 206,
      "reaction_energy": 133,
      "error": 3,
      "type": "[1,3] hydrogen shift"
    },
    {
      "product": "CN(C)NC1=NCC(O)(O)O1",
      "barrier": 207,
      "reaction_energy": 99,
      "error": 3
    },
    {
      "product": "CN(C)N1C(=O)CNC1=O.O",
      "barrier": 245,
      "reaction_energy": 17,
      "error": 3,
      "type": "loss of water"
    },
    {
      "product": "CN(C)NC(=O)NC=C(O)O",
      "barrier": 317,
      "reaction_energy": 112,
      "error": 3,
      "type": "[1,3] hydrogen shift"
    }
  ]
}

{
  "reactant": "C/C=C/C(C)/N=C(/CC)SN",
  "reactions_kj_mol": [
    {
      "product": "C/C=C(/NC(C)/C=C/C)SN",
      "barrier": 271,
      "reaction_energy": 26,
      "error": 3,
      "type": "[1,3] hydrogen shift"
    },
    {
      "product": "CCC1=N[C@@H](C)C[C@H](C)NS1",
      "barrier": 344,
      "reaction_energy": -58,
      "error": 3
    },
    {
      "product": "CC/C=C(C)/N=C(/CC)SN",
      "barrier": 346,
      "reaction_energy": -13,
      "error": 3,
      "type": "[1,3] hydrogen shift"
    }
  ]
}

{
  "reactant": "O=C(Nc1ccccc1)Nc1cccs1",
  "reactions_kj_mol": [
    {
      "product": "O/C(=N/c1cccs1)Nc1ccccc1",
      "barrier": 190,
      "reaction_energy": 56,
      "error": 4,
      "type": "[1,3] hydrogen shift"
    },
    {
      "product": "Nc1cccs1.O=C=Nc1ccccc1",
      "barrier": 211,
      "reaction_energy": 97,
      "error": 4
    },
    {
      "product": "O=C(/N=C1/CC=CS1)Nc1ccccc1",
      "barrier": 308,
      "reaction_energy": 33,
      "error": 4,
      "type": "[1,3] hydrogen shift"
    }
  ]
}

{
  "reactant": "C[C@@H](O)[C@](F)(N=O)[C@H](Cl)C=O",
  "reactions_kj_mol": [
    {
      "product": "CC=O.O=CC(Cl)/C(F)=N\\O",
      "barrier": 131,
      "reaction_energy": 2,
      "error": 3,
      "type": "loss of acetaldehyde"
    },
    {
      "product": "CC=O.O=CC(Cl)/C(F)=N/O",
      "barrier": 137,
      "reaction_energy": -3,
      "error": 3,
      "type": "loss of acetaldehyde"
    },
    {
      "product": "C[C@H]1O[C@H](O)[C@@H](Cl)[C@@]1(F)N=O",
      "barrier": 157,
      "reaction_energy": -37,
      "error": 3
    },
    {
      "product": "C[C@@H](O)[C@](F)(N=O)/C(Cl)=C\\O",
      "barrier": 280,
      "reaction_energy": 25,
      "error": 3,
      "type": "[1,3] hydrogen shift"
    }
  ]
}

{
  "reactant": "ClC1=C2[C]N=CCC12",
  "reactions_kj_mol": [
    {
      "product": "ClC#CC1=CCC=N1",
      "barrier": 52,
      "reaction_energy": -282,
      "error": 2
    },
    {
      "product": "ClC1=CCC=NC#C1",
      "barrier": 56,
      "reaction_energy": -165,
      "error": 3,
      "type": "ring opening"
    },
    {
      "product": "ClC1=C2C3=N[C@@H]3C[C@@H]12",
      "barrier": 123,
      "reaction_energy": 22,
      "error": 9,
      "type": "ring closure (ring of 3)"
    }
  ]
}